Substituent effects on [R]C[Si](C)(C)Cl with acetylium, computed (gas phase, no zero-point energy; relative to the pair in contact; lowest routes found; from a machine-learned potential, ±0.7 kcal/mol)

R = ethyl: CC#[O+].CCC[Si](C)(C)Cl → CCC[Si](C)(C)/[O+]=C(/C)Cl

| R | barrier (kcal/mol) | reaction energy (kcal/mol) |
|---|---|---|
| isopropyl | 13 | -11 |
| fluoromethyl | 23 | -4 |
| fluoro | 19 | -7 |
| ethyl | 13 | -10 |
| H | 14 | -9 |